Calculated reactions, lowest barriers found (gas phase, no zero-point energy; products apart; closed-shell steps only; machine-learned potential, ±0.02 eV)

Reactions of C/N=C/C(=O)C1=CC1
  CN=C=C(O)C1=CC1   barrier 3.02 eV, ΔE = 0.91 eV
  C=NC.O=C=C1C=C1   barrier 3.46 eV, ΔE = 2.08 eV
  C=N/C=C(/O)C1=CC1   barrier 3.76 eV, ΔE = 0.29 eV